Calculated start, saddle point and product (electronic energies, gas phase; ±0.6 kcal/mol)

C=CC(C)OS(C)(=O)=O → C/C=C/COS(C)(=O)=O ([3,3] sigmatropic shift)

Reactant (Å):
C -1.30 1.39 1.26
C -0.59 0.17 0.73
O 0.24 0.68 -0.37
S 1.35 -0.29 -0.95
C 2.46 0.94 -1.53
O 0.83 -1.00 -2.07
O 1.94 -1.01 0.14
C -1.53 -0.88 0.22
C -1.54 -2.12 0.70
H -1.95 1.82 0.50
H -0.58 2.15 1.58
H -1.91 1.11 2.12
H 0.08 -0.25 1.47
H 3.28 0.41 -1.99
H 2.80 1.53 -0.68
H 1.94 1.56 -2.26
H -2.20 -0.58 -0.57
H -2.24 -2.86 0.33
H -0.84 -2.43 1.47

Transition state (Å), 35.0 kcal/mol above it:
C -2.04 1.48 0.80
C -1.20 0.29 1.06
O 0.39 0.92 -0.27
S 1.09 -0.08 -1.10
C 2.76 0.49 -1.18
O 0.60 -0.15 -2.45
O 1.17 -1.38 -0.42
C -1.47 -0.98 0.58
C -0.52 -1.93 0.82
H -2.63 1.35 -0.11
H -1.42 2.36 0.71
H -2.71 1.61 1.65
H -0.45 0.38 1.84
H 3.34 -0.25 -1.73
H 3.14 0.61 -0.18
H 2.76 1.44 -1.71
H -2.22 -1.12 -0.18
H -0.55 -2.90 0.35
H 0.19 -1.80 1.62

Product (Å), at 1.1 kcal/mol:
C -2.86 1.10 1.79
C -1.71 0.16 1.62
O 1.11 1.44 -1.66
S 1.42 0.05 -1.55
C 3.15 -0.15 -1.69
O 0.74 -0.88 -2.39
O 1.26 -0.40 -0.05
C -1.11 -0.09 0.45
C 0.01 -1.06 0.33
H -3.15 1.56 0.85
H -2.61 1.89 2.50
H -3.73 0.57 2.19
H -1.35 -0.34 2.51
H 3.39 -1.20 -1.58
H 3.63 0.45 -0.93
H 3.42 0.20 -2.69
H -1.44 0.40 -0.45
H -0.19 -1.83 -0.42
H 0.24 -1.52 1.28

Changing bonds at start, saddle and product (Å; atoms numbered as listed): C2-O3 1.47, 2.17, 4.51; O7-C9 3.70, 2.16, 1.46